Lowest calculated barriers found (electronic energies, gas phase; products apart, ions in contact; machine-learned potential)

product, barrier, reaction energy (kcal/mol)

**CCC#CC#CCSN=C=O**
CCC#CC#CC=S.N#CO	51.7 ± 0.8	29.5 ± 0.8
CCC#CC#C/C=[S+]\N=C\[O-]	56.0 ± 0.8	27.3 ± 0.8  ([1,4] hydrogen shift)
CCC#CC#CC=S.N=C=O	62.3 ± 0.8	4.8 ± 0.8  (loss of isocyanic acid)
O=C=NSCC=C=C=C1CC1	87.2 ± 0.8	15.8 ± 0.8
CCC#CC1=C=CSN=C1O	97.9 ± 2.1	10.6 ± 0.8

* * *

**CCC(/C=C/Cl)SC**
C=S.CC/C=C/CCl	44.8 ± 0.6	26.8 ± 0.6
C#CC(CC)SC.Cl	76.8 ± 0.6	31.0 ± 0.6  (loss of hydrogen chloride)
CSCC(C)/C=C/Cl	98.5 ± 0.7	1.4 ± 0.6

* * *

**O=C/C(=C\N=O)CO**
O=C=C(/C=N\O)CO	25.2 ± 0.6	-18.4 ± 0.6  ([1,5] hydrogen shift)
O=C1ON=CC1CO	29.6 ± 0.6	-41.5 ± 0.6
O=CC1(CO)C=NO1	31.2 ± 0.6	-0.6 ± 0.6  (ring closure (ring of 4))
O=CC(=C\O)/C=N/O	71.2 ± 0.6	-30.2 ± 0.6  ([1,5] hydrogen shift)
O=CC1(CN=O)CO1	71.7 ± 0.6	13.8 ± 0.6

* * *

**C=CCC(=S)CF**
FCC1C=CCS1	45.3 ± 0.5	-18.4 ± 0.5
FCC1=CCCS1	55.4 ± 0.6	-18.2 ± 0.5
C=C/C=C(/S)CF	56.0 ± 0.5	-1.8 ± 0.5  ([1,3] hydrogen shift)
C=CC/C(S)=C\F	59.4 ± 2.1	1.2 ± 0.5
F/C=C1/CCCS1	62.2 ± 0.5	-18.4 ± 0.5
C#C.C=C(S)CF	62.9 ± 0.5	40.9 ± 0.5  (loss of acetylene)
F/C=C1\CCCS1	63.0 ± 0.5	-17.6 ± 0.5

* * *

**CC(NS)OC#CCNO**
C=CNS.O=C=CCNO	29.0 ± 0.7	-9.4 ± 0.7
CC=N.O=C=C(S)CNO	40.7 ± 0.7	-24.3 ± 0.7
C[C@@H](NS)O[C][C@H]1CNO1	71.8 ± 0.7	30.3 ± 0.7

* * *

**C=C=C=NC(Br)=C=NOCC**
C=C=C=[N+]=C(Br)C#N.CC[O-]	18.8 ± 2.1	12.4 ± 2.1  (dissociation)
C=C1[C]N=C(Br)/C1=N/OCC	27.3 ± 0.8	-1.0 ± 2.1  (ring closure (ring of 5))